Easiest reactions found, calculated (gas phase, no zero-point energy; closed-shell steps only; from a machine-learned potential, ±0.6 kcal/mol)

{
  "reactant": "CNC1=NSCC1(C)C",
  "reactions_kcal_mol": [
    {
      "product": "C/N=C1/NSCC1(C)C",
      "barrier": 55.0,
      "reaction_energy": 13.5,
      "type": "[1,3] hydrogen shift"
    },
    {
      "product": "CNC1N=[S+][CH-]C1(C)C",
      "barrier": 68.4,
      "reaction_energy": 38.2,
      "type": "hydrogen shift"
    },
    {
      "product": "[CH2-][NH2+]C1=NSCC1(C)C",
      "barrier": 93.2,
      "reaction_energy": 72.8,
      "type": "[1,2] hydrogen shift"
    },
    {
      "product": "CN=C=NSCC(C)C",
      "barrier": 97.6,
      "reaction_energy": 24.7
    },
    {
      "product": "C=C(C)/C(=N\\SC)NC",
      "barrier": 109.4,
      "reaction_energy": 21.8
    }
  ]
}